Computed reactions, easiest found (electronic energies, gas phase; products apart; from a machine-learned potential, ±0.03 eV)

Reactant: COC(C)(F)C/C=N/SSC
Product: C=C(C/C=N/SSC)OC.F
Barrier: 2.17 eV
Reaction energy: 0.85 eV

Reactant: COC(C)(F)C/C=N/SSC
Product: COC(C)(F)/C=C/NSSC
Barrier: 2.80 eV
Reaction energy: 0.10 eV

Reactant: COC(C)(F)C/C=N/SSC
Product: C=C(F)OC.C=CNSSC
Barrier: 2.83 eV
Reaction energy: 1.37 eV

Reactant: COC(C)(F)C/C=N/SSC
Product: C=C(F)C/C=N/SSC.CO
Barrier: 3.35 eV
Reaction energy: 1.22 eV

Reactant: CNC(O)OC(C)=S
Product: CC(=O)S.CNC=O
Barrier: 0.20 eV
Reaction energy: -0.16 eV

Reactant: CNC(O)OC(C)=S
Product: CC(O)=S.CNC=O
Barrier: 1.94 eV
Reaction energy: -0.08 eV

Reactant: CNC(O)OC(C)=S
Product: C/N=C\OC(C)=S.O
Barrier: 2.60 eV
Reaction energy: 1.00 eV